Easiest reactions found, calculated (gas phase, electronic energies; reactants and products apart; closed-shell steps only; from a machine-learned potential)

reaction, reaction energy, barrier (kcal/mol)
C=CC=C=NN.CC1CC(=N)S1>>C[C@H]1C[C@]2(CC=C/C(=N/N)N2)S1  -55.9 ± 0.8  19.6 ± 0.8
C#CC(S)C=C.O=C1C[SiH2]1>>C=CC(S)/C=C/OC1=C[SiH2]1  -31.9 ± 0.7  35.9 ± 0.7
C#CC(S)C=C.O=C1C[SiH2]1>>C#CC(S)CCOC1=C[SiH2]1  -18.7 ± 0.7  36.0 ± 0.7
N=C1CC(=O)OC2(CCC2)C1>>N=C(CC(=O)O)CC1=CCC1  13.4 ± 0.8  55.2 ± 0.8
N=C1CC(=O)OC2(CCC2)C1>>N=C(C=C1CCC1)CC(=O)O  10.4 ± 0.8  69.5 ± 0.8
N=C1CC(=O)OC2(CCC2)C1>>N=C(C=C=O)CC1(O)CCC1  26.3 ± 0.8  71.5 ± 0.8
N=C1CC(=O)OC2(CCC2)C1>>CC1(OC(=O)CC#N)CCC1  0.2 ± 0.8  103.0 ± 0.8
ONC1CCN1>>NCC/C=N/O  -17.3 ± 0.4  52.2 ± 0.4
ONC1CCN1>>N=C1CCN1.O  -35.0 ± 0.4  63.5 ± 0.5
ONC1CCN1>>OC1NCCN1  -51.5 ± 0.4  64.9 ± 0.4
C=COC(CC)OC>>C/C=C/OC.CC=O  10.1 ± 0.3  46.0 ± 0.3
C=COC(CC)OC>>CCC(CC=O)OC  -10.0 ± 0.3  62.1 ± 0.3
C=COC(CC)OC>>C=C.CCC(=O)OC  -9.9 ± 0.3  77.9 ± 2.0
C=COC(CC)OC>>CO[C@H]1CC[C@@H](C)O1  -19.7 ± 0.3  91.6 ± 0.3
C=COC(CC)OC>>C.C=COC(=O)CC  -16.4 ± 0.3  99.4 ± 2.0
NC1=C=NC=C=N1>>C#C/N=C(/N)C#N  -20.7 ± 0.5  10.4 ± 0.5
NC1=C=NC=C=N1>>N#C/C=N\C#CN  -10.3 ± 0.6  17.6 ± 0.6
NC1=C=NC=C=N1>>N=C1C=NC=C=N1  -3.4 ± 0.5  55.0 ± 0.6
FSC1=CC1Br>>FS[C]/C=C/Br  -14.0 ± 0.4  14.7 ± 0.4
FSC1=CC1Br>>F[C@H]1C(=S)[C@@H]1Br  -14.4 ± 0.4  60.1 ± 0.4
C=C(N)[C@]1(O)O[C@@H]1CC=O>>C/C(N)=C(/O)O/C=C/C=O  -5.3 ± 0.7  35.9 ± 0.7
C=C(N)[C@]1(O)O[C@@H]1CC=O>>C=C(N)C(=O)C(O)CC=O  -20.3 ± 0.7  39.8 ± 0.7
C=C(N)[C@]1(O)O[C@@H]1CC=O>>CC(=N)C(=O)C(O)CC=O  -20.1 ± 0.7  40.0 ± 0.7
C=C(N)[C@]1(O)O[C@@H]1CC=O>>C[C@]1(N)OC=C[C@H]2O[C@]21O  -9.3 ± 0.7  46.1 ± 0.7
C=C(N)[C@]1(O)O[C@@H]1CC=O>>N[C@@H]1CC(=O)C[C@H]2O[C@]21O  -21.3 ± 0.7  53.3 ± 0.7
C=C(N)[C@]1(O)O[C@@H]1CC=O>>C=C(N)C(O)(O)/C=C/C=O  -13.9 ± 0.7  56.3 ± 0.7
C=C(N)[C@]1(O)O[C@@H]1CC=O>>C=C(N)C(O)(O)/C=C\C=O  -10.4 ± 0.7  60.1 ± 0.7